Isomers by computed energy, kJ/mol (electronic energies, gas phase; best shapes found; from a machine-learned potential)

NC(=O)NC(N)=S < NC(=S)/N=C(\N)O < NC(=O)/N=C(\N)S < N=C(O)NC(N)=S < N=C(S)NC(N)=O < N/C([O-])=N/C([NH3+])=S < NC(=S)/N=C(/[NH3+])[O-]
0, 44 ± 2, 47 ± 2, 68 ± 2, 78 ± 2, 116 ± 2, 158 ± 2

C[C@H]1C(C=S)=CC[C@@H]1CC=O < C[C@@H](C1=CC1=S)[C@H](C)CC=O < C/C=C1/[C@@H](S)[C@@H]1C/C=C/C=O < C/C=C1/C(=S)C1CCCC=O < C[C@H]1C2=C(S)[C@@H]2C[C@@H]1CC=O
0, 153 ± 3, 157 ± 3, 178 ± 3, 197 ± 3

CN1N=CN[C@](C)(N)[C@@H]1Br < CC(=N)C(Br)N(C)NC=N < CN1N=C[N-][C@](C)([NH3+])[C@@H]1Br
0, 88 ± 3, 144 ± 3

NC(=S)NC1CC1 ≈ CCC1N=C(N)S1 < C=CCSC(=N)N < N=C(N)SC1CC1 < CC/C=[NH+]/C(=N)[S-] < N=C(S)NC1CC1 < N/C(S)=N\C1CC1 < [NH3+]/C([S-])=N/C1CC1 < N=C([S-])[NH2+]C1CC1
0, 0, 19 ± 2, 35 ± 2, 60 ± 2, 63 ± 2, 65 ± 2, 122 ± 2, 123 ± 2

C=C1CCC(=O)P1 < O=C1CCC(=P)C1 < C=C(P)CC=C=O < O=C1C[C@]2(P)C[C@H]12
0, 1 ± 2, 99 ± 2, 107 ± 2

N=C1CC(CBr)O1 < CC(=N)O/C=C\Br < C=C(N)O/C=C\Br
0, 12 ± 2, 64 ± 2

COC1=COC(S)(C#N)C1=S < CO/C(C=O)=C(/S)C(=S)C#N < CO/C(=C/O)C(=S)C(=S)C#N < COC(=C=S)C(O)N=C=C=S
0, 8 ± 3, 17 ± 3, 236 ± 9

Cc1ccc(NC(=S)NC(F)F)cc1 < Cc1ccc([NH2+]/C([S-])=N/C(F)F)cc1 < Cc1ccc(/N=C(\[S-])[NH2+]C(F)F)cc1
0, 97 ± 4, 123 ± 4

CC(=O)C1C=CC=CC=C1 < OCC=C1C=CC=CC=C1 < C1=CC=CC(C2CO2)C=C1 < C1=C[C@H]2[C@@H](C=C1)[C@@H]2[C@H]1CO1 < C1=CC[C@H]2[C@@H](C=C1)[C@@]21CO1
0, 57 ± 2, 119 ± 2, 136 ± 2, 203 ± 2

C[C@@H](CC#N)[C@H](C#N)[C@H](C)N < CC(C)C(C#N)(C#N)C(C)N < C[C@H]1CC(=N)[C@@]1(C#N)[C@H](C)N
0, 17 ± 3, 84 ± 3